Addition: 10 computed examples (electronic energies, gas phase; relative to separate molecules; ±0.8 kcal/mol)

barrier, reaction energy in kcal/mol
C1=NOCON1.C=CC1(F)[BH2-][SH+]1 | CC(N1C=NOCO1)C1(F)[BH2-][SH+]1 | 34.5 | -22.4
S=C1CC=NO1.S=CC(S)SS | S=C[C@@H](S)SS[C@H]1CC(=S)ON1 | 36.0 | -13.1
O=C(Cl)CNS.OC1CS[SiH2]1 | O[C@@H]1CS[Si@H]1O[C@@H](Cl)CNS | 28.8 | -42.6
C/C=C/C(=O)P.SCCS | CCC(SCCS)C(=O)P | 47.0 | -19.0
C/C(P)=C/NN.O=C=C1CNS1 | CC(=P)[C@@H](NN)C(=O)[C@H]1CNS1 | 24.4 | -35.6
C1=NOCON1.C=CC1(F)[BH2-][SH+]1 | FC1(CCN2C=NOCO2)[BH2-][SH+]1 | 38.4 | -21.5
NNC1=C(F)C1.SC1N=N1 | N/N=C1\C[C@@]1(F)N1N[C@H]1S | 14.6 | -39.5
C=C(Cl)CO.O=C=CS | C=C(Cl)COC(=O)CS | 37.8 | -37.9
C=C(O)C(=C)Cl.COC#CC=S | C=C(Cl)C(=C)OC(=C=CS)OC | 29.1 | -20.7
C/C=C\N.C=NC(=O)CC | C/C=C(\N)C/N=C(\O)CC | 30.0 | -22.8